Calculated relative energies of isomers, eV (gas phase, no zero-point energy; best shapes found; from a machine-learned potential)

| isomer | energy |
|---|---|
| CC[C@H]1CN=C[C@@H]1N | 0.00 |
| CCCC/N=C\C=N | 0.75 ± 0.02 |
| C=NC/C(N)=C\CC | 0.75 ± 0.02 |
| C=NCC(C=N)CC | 0.76 ± 0.02 |
| CC[C@H]1CN[C@@H]2N[C@H]12 | 0.76 ± 0.02 |

---

| isomer | energy |
|---|---|
| C=C(C)/C(=C/C)CN=C=O | 0.00 |
| C=C(C)/C(=C\C)CN=C=O | 0.04 ± 0.03 |
| C=C(C)C(=C)C(C)OC#N | 1.01 ± 0.03 |

---

| isomer | energy |
|---|---|
| c1[nH]nc2c1NCC2 | 0.00 |
| C1CC2=NNCC2=N1 | 0.60 ± 0.02 |
| C1CC2=C(CN=N2)N1 | 0.98 ± 0.02 |
| C1=NN=C2CCNC12 | 1.03 ± 0.02 |
| C1N=N[C@]23CCN2[C@H]13 | 2.25 ± 0.03 |

---

| isomer | energy |
|---|---|
| N=CC/C=C/C(=O)F | 0.00 |
| CC1N/C1=C/C(=O)F | 0.79 ± 0.02 |
| CC(N)C#CC(=O)F | 0.91 ± 0.02 |
| CC(N)=C=C=C(O)F | 2.00 ± 0.02 |
| CC(N)C1=C(F)C1=O | 2.00 ± 0.02 |
| [NH2+]=CCC=C=C([O-])F | 2.47 ± 0.02 |
| CC1NC1=C=C(O)F | 2.70 ± 0.02 |
| NC1CC1=C=C(O)F | 2.73 ± 0.02 |
| CC1[C-]=C(C(=O)F)[NH2+]1 | 2.96 ± 0.02 |

---

| isomer | energy |
|---|---|
| BOC(C)OCSC | 0.00 |
| [BH3-]O/C(C)=[O+]\CSC | 0.93 ± 0.02 |
| [BH3-][OH+]C1(C)CSCO1 | 1.16 ± 0.03 |

---

| isomer | energy |
|---|---|
| CCC(CO)COC | 0.00 |
| COCC(C)COC | 0.39 ± 0.01 |
| CCC(COC)OC | 0.39 ± 0.01 |

---

| isomer | energy |
|---|---|
| CC1CCCOPS1 | 0.00 |
| C[C@H](S)C[C@H]1COP1 | 1.26 ± 0.02 |
| CC(S)C/C=C/OP | 1.54 ± 0.02 |
| CC(S)CC(=P)CO | 1.72 ± 0.02 |

---

| isomer | energy |
|---|---|
| CC[Si@H]1SC[C@H]1C | 0.00 |
| C/C=C\S[SiH2]CC | 0.49 ± 0.02 |
| C[C@H]1[SiH2]CC[C@@H]1S | 0.57 ± 0.02 |
| CC[SiH2]C(C)C=S | 1.09 ± 0.02 |
| CC[SiH2]/C(C)=C/S | 1.09 ± 0.02 |
| CC[SiH2]/C(C)=C\S | 1.16 ± 0.02 |
| CC[Si@H]1[C@@H](C)[C@H]1S | 1.61 ± 0.02 |

---

| isomer | energy |
|---|---|
| C#CN(C=C)C(=O)C(C)Cl | 0.00 |
| C#CC(Cl)/C(=N/C=C)OC | 1.10 ± 0.03 |
| C#CN(C=C)/C(=C/Cl)OC | 1.62 ± 0.03 |

---

| isomer | energy |
|---|---|
| O=C(O)COO | 0.00 |
| OC1(O)COO1 | 0.94 ± 0.01 |
| OOC=C(O)O | 1.28 ± 0.01 |